Lowest calculated barriers found (electronic energies, gas phase; products apart; closed-shell steps only)

{
  "reactant": "C=C1C[C@@H](O)OC[C@@H]1N(C)C",
  "reactions_ev": [
    {
      "product": "C=C(CC=O)C(CO)N(C)C",
      "barrier": 2.11,
      "reaction_energy": 0.42,
      "error": 0.03
    },
    {
      "product": "C=NC.CC1=CCOC(O)C1",
      "barrier": 2.58,
      "reaction_energy": 0.51,
      "error": 0.03
    },
    {
      "product": "C=C1C=COCC1N(C)C.O",
      "barrier": 2.91,
      "reaction_energy": 0.57,
      "error": 0.03,
      "type": "loss of water"
    },
    {
      "product": "C=C1C[C@@H](O)O[CH-][C@@H]1[NH+](C)C",
      "barrier": 3.05,
      "reaction_energy": 2.98,
      "error": 0.03,
      "type": "[1,3] hydrogen shift"
    },
    {
      "product": "C=C(/C=C/O)C(CO)N(C)C",
      "barrier": 3.47,
      "reaction_energy": 0.61,
      "error": 0.03
    },
    {
      "product": "C=C(C)C(COC=O)N(C)C",
      "barrier": 3.61,
      "reaction_energy": -0.12,
      "error": 0.03
    }
  ]
}

{
  "reactant": "NC/C=C1/OC1=O",
  "reactions_ev": [
    {
      "product": "NCC=C=O.[C-]#[O+]",
      "barrier": 0.37,
      "reaction_energy": -0.92,
      "error": 0.02,
      "type": "retro-[2+1] cycloaddition"
    }
  ]
}

{
  "reactant": "C#CC1(C)CC=CC1",
  "reactions_ev": [
    {
      "product": "C=C1[C@@H]2C=CC[C@]12C",
      "barrier": 3.19,
      "reaction_energy": 0.14,
      "error": 0.09
    },
    {
      "product": "C=CC1C=C=C(C)C1",
      "barrier": 3.32,
      "reaction_energy": 2.04,
      "error": 0.09,
      "type": "[3,3] sigmatropic shift"
    },
    {
      "product": "C.C#CC1=CC=CC1",
      "barrier": 3.49,
      "reaction_energy": 0.54,
      "error": 0.09,
      "type": "loss of methane"
    },
    {
      "product": "C#C.C=C1CC=CC1",
      "barrier": 4.42,
      "reaction_energy": 1.23,
      "error": 0.01,
      "type": "loss of acetylene"
    },
    {
      "product": "C=C1CC12CC=CC2",
      "barrier": 4.49,
      "reaction_energy": 0.27,
      "error": 0.01
    }
  ]
}

{
  "reactant": "COC(Cl)C(=O)Cl",
  "reactions_ev": [
    {
      "product": "COC1OC1(Cl)Cl",
      "barrier": 2.08,
      "reaction_energy": 1.21,
      "error": 0.02
    },
    {
      "product": "COC(Cl)=C=O.Cl",
      "barrier": 2.4,
      "reaction_energy": 1.83,
      "error": 0.02,
      "type": "loss of hydrogen chloride"
    },
    {
      "product": "C=O.O/C(Cl)=C/Cl",
      "barrier": 2.91,
      "reaction_energy": 1.23,
      "error": 0.02,
      "type": "loss of formaldehyde"
    },
    {
      "product": "C=O.O/C(Cl)=C\\Cl",
      "barrier": 2.96,
      "reaction_energy": 1.12,
      "error": 0.02,
      "type": "loss of formaldehyde"
    },
    {
      "product": "Cl.O=C1COC1Cl",
      "barrier": 3.14,
      "reaction_energy": 0.94,
      "error": 0.02,
      "type": "loss of hydrogen chloride"
    },
    {
      "product": "CCl.O=CC(=O)Cl",
      "barrier": 3.26,
      "reaction_energy": 0.36,
      "error": 0.03,
      "type": "loss of chloromethane"
    },
    {
      "product": "CO/C(Cl)=C(/O)Cl",
      "barrier": 3.38,
      "reaction_energy": 0.74,
      "error": 0.02,
      "type": "[1,3] hydrogen shift"
    },
    {
      "product": "C.O=C(Cl)C(=O)Cl",
      "barrier": 3.99,
      "reaction_energy": -0.07,
      "error": 0.09,
      "type": "loss of methane"
    },
    {
      "product": "CC(OCl)C(=O)Cl",
      "barrier": 4.29,
      "reaction_energy": 1.19,
      "error": 0.02
    }
  ]
}